Calculated reaction energies (electronic energies, gas phase; products apart; ±0.5 kcal/mol)

Reactions of OCCC(Cl)CO

| product | reaction energy (kcal/mol) | kind |
|---|---|---|
| Cl.OC/C=C/CO | +21.4 | loss of hydrogen chloride |
| Cl.O/C=C/CCO | +17.2 | loss of hydrogen chloride |
| Cl.O/C=C\CCO | +13.8 | loss of hydrogen chloride |
| Cl.OC/C=C\CO | +22.1 | loss of hydrogen chloride |
| OCC(CO)CCl | +1.9 |  |
| C=CC(Cl)CO.O | +13.1 | loss of water |
| C=C(Cl)CCO.O | +11.8 | loss of water |
| C=O.CC(Cl)CO | +17.8 | loss of formaldehyde |
| C=O.OCCCCl | +21.1 | loss of formaldehyde |
| O=CC(Cl)CCO.[H][H] | +28.0 | loss of hydrogen |
| OCCCC(O)Cl | -2.6 |  |

Reactions of Clc1ccc(CC(Cl)C2CC2)cc1

| product | reaction energy (kcal/mol) | kind |
|---|---|---|
| Cl.Clc1ccc(/C=C/C2CC2)cc1 | +17.4 | loss of hydrogen chloride |
| Cl.Clc1ccc(CC=C2CC2)cc1 | +30.2 | loss of hydrogen chloride |
| C=CCC(Cl)Cc1ccc(Cl)cc1 | -5.2 |  |
| C=C(C)C(Cl)Cc1ccc(Cl)cc1 | -7.3 |  |
| Cl[C@]1(C2CC2)C[C@@]12C=C[C@H](Cl)C=C2 | +40.4 |  |